Loss of hydrogen chloride: 11 computed examples (gas phase, no zero-point energy; products apart; closed-shell steps only; machine-learned potential)

(barrier, reaction energy; kcal/mol)
C=C(C)COC(O)Cl | C=C(C)COC=O.Cl | 20.2 ± 0.6 | -2.4 ± 0.6
CC(N)(Cl)CN | CC(=N)CN.Cl | 20.9 ± 0.5 | 19.1 ± 0.4
CCC(CC)=C(F)SCl | C/C=C(\CC)C(F)=S.Cl | 40.5 ± 0.6 | 1.0 ± 0.6
C[C@@](F)(CO)[C@@H](S)Cl | CC(F)(C=S)CO.Cl | 41.8 ± 0.6 | 15.5 ± 0.6
CC(C)(Cl)C(=C=C=O)CCl | C=C(C)C(=C=C=O)CCl.Cl | 50.0 ± 0.7 | 15.9 ± 0.7
N=CC[C@@H]1CO[C@H]1Cl | Cl.N=CCC1=COC1 | 50.6 ± 0.6 | 26.6 ± 0.6
N#CC[C@@H]1CC[C@@H](CCl)C1=O | C=C1CCC(CC#N)C1=O.Cl | 59.7 ± 0.8 | 16.6 ± 0.8
O=C1[C@@H](Cl)CC[C@@H]1C(F)(F)F | Cl.O=C1C=CCC1C(F)(F)F | 60.2 ± 0.8 | 10.7 ± 0.8
O=C1[C@@H](CCl)CC[C@H]1c1ccco1 | C=C1CCC(c2ccco2)C1=O.Cl | 60.6 ± 0.9 | 16.8 ± 0.9
C=CP1C=C(Cl)CCO1 | C=CP1C#CCCO1.Cl | 76.0 ± 0.7 | 57.2 ± 0.6
O=C1CCCC1c1ccc(Cl)cc1 | Cl.O=C1CCCC1c1cc#ccc1 | 104.0 ± 0.9 | 80.0 ± 0.9